Computed reactions and their energies (gas phase, no zero-point energy; relative to separate molecules; closed-shell steps only; ±4 kJ/mol)

C=NC(S)CO.N=C1C=CC1Br

| product | reaction energy (kJ/mol) |
|---|---|
| C=N[C@@H](S)CO/C=C\[C@@H](Br)C=N | -81 |